Computed reactions, easiest found (gas phase, electronic energies; reactants and products apart; closed-shell steps only; ±0.02 eV)

**C=CC(S)CC.C[C@]1(N)P[C@@H]1N**
* CC[C@@H](S)CCP1[C@H](N)[C@@]1(C)N, barrier 2.13 eV; energy change -1.13 eV  (addition)
* CC[C@@H](S)CCN[C@@]1(C)P[C@@H]1N, barrier 2.31 eV; energy change -0.83 eV  (addition)


**O=CN(CF)CCl**
* C=NCCl.O=CF, barrier 2.48 eV; energy change +1.00 eV
* FCO/C=N/CCl, barrier 3.28 eV; energy change +0.81 eV  ([1,3] shift of a group)
* FC/N=C/OCCl, barrier 3.29 eV; energy change +0.81 eV  ([1,3] shift of a group)
* C=O.F/C=N\CCl, barrier 3.86 eV; energy change +1.69 eV  (loss of formaldehyde)
* C=O.FC/N=C\Cl, barrier 4.20 eV; energy change +1.69 eV  (loss of formaldehyde)
* CF.O=C=NCCl, barrier 4.34 eV; energy change +0.72 eV  (loss of fluoromethane)
* C=NC=O.FCCl, barrier 4.37 eV; energy change +1.50 eV


**CC(=O)N(C)C(C)=O**
* CO/C(C)=N/C(C)=O, barrier 2.95 eV; energy change +0.67 eV  ([1,3] shift of a group)
* C=C(O)N(C)C(C)=O, barrier 3.02 eV; energy change +0.74 eV  ([1,3] hydrogen shift)
* C=C=O.CNC(C)=O, barrier 3.23 eV; energy change +1.36 eV  (loss of ketene)